Calculated reaction energies (gas phase, no zero-point energy; from a machine-learned potential)

Start: NC(=O)[C@@H]([O-])C(=O)C[C@@H]1CO1
* N=C([O-])[C@@H](O)C(=O)C[C@@H]1CO1, reaction energy -24 ± 3 kJ/mol  ([1,4] hydrogen shift)
* NC(=O)[C@H]1O[C@H](C[O-])CC1=O, reaction energy -18 ± 3 kJ/mol
* NC(=O)[C@H]1OC[C@H]([O-])CC1=O, reaction energy -40 ± 3 kJ/mol  ([1,6] shift of a group)

Start: O=C(C[O-])CCc1ccccc1
* O=C(CO)C[CH-]c1ccccc1, reaction energy 22 ± 2 kJ/mol  ([1,5] hydrogen shift)
* [O-]/C(=C/Cc1ccccc1)CO, reaction energy -33 ± 2 kJ/mol  ([1,4] hydrogen shift)
* [O-]/C(=C/O)CCc1ccccc1, reaction energy 21 ± 2 kJ/mol  ([1,2] hydrogen shift)
* C=C([O-])COCc1ccccc1, reaction energy 38 ± 2 kJ/mol  ([1,4] shift of a group)
* O=[C-]COCCc1ccccc1, reaction energy 166 ± 2 kJ/mol  ([1,3] shift of a group)

Start: CC(=O)C([O-])CO
* CC(=O)C(O)C[O-], reaction energy 3 ± 1 kJ/mol  ([1,4] hydrogen shift)
* C=C([O-])C(O)CO, reaction energy -19 ± 1 kJ/mol  ([1,4] hydrogen shift)
* C/C([O-])=C(\O)CO, reaction energy 28 ± 1 kJ/mol  ([1,2] hydrogen shift)
* CC(=O)C(O)[CH-]O, reaction energy 153 ± 1 kJ/mol  ([1,3] hydrogen shift)

Start: COCC([O-])C(=O)CC(F)(F)F
* COCC(O)/C([O-])=C/C(F)(F)F, reaction energy -62 ± 4 kJ/mol  ([1,4] hydrogen shift)
* CO[CH-]C(O)C(=O)CC(F)(F)F, reaction energy 114 ± 4 kJ/mol  ([1,3] hydrogen shift)
* COC/C(O)=C(\[O-])CC(F)(F)F, reaction energy -12 ± 4 kJ/mol  ([1,2] hydrogen shift)
* COC(C[O-])C(=O)CC(F)(F)F, reaction energy 19 ± 4 kJ/mol  ([1,4] shift of a group)
* COCC([C-]=O)OCC(F)(F)F, reaction energy 175 ± 4 kJ/mol  ([1,3] shift of a group)